Loss of nitrogen: 4 computed examples (gas phase, electronic energies; products apart; closed-shell steps only; from a machine-learned potential, ±0.5 kcal/mol)

reaction energy, barrier in kcal/mol
- N=NC1(Cl)CC(=O)OC1=O → N#N.O=C1CC(Cl)=C(O)O1: -36.7, 14.7
- N=NC1CC1=S → N#N.SC1=CC1: -38.1, 15.6
- N=NC1=CC1 → C=C=C.N#N: -76.1, 40.0
- C/C(N=N)=C(/C)N(C)N → C/C=C(\C)N(C)N.N#N: -49.2, 85.4